[R]C=CC(C)=O with ethanol (addition): computed barriers for 5 substituents R (electronic energies, gas phase; relative to separate molecules; lowest routes found; machine-learned potential)

R = methoxy: CCO.CO/C=C/C(C)=O → COC(/C=C(/C)O)CCO

R,barrier / kJ/mol,reaction energy / kJ/mol
4-fluorophenyl,209 ± 4,-23 ± 4
trifluoromethoxy,210 ± 4,-58 ± 4
methoxy,213 ± 2,-37 ± 2
phenoxy,215 ± 3,-54 ± 3
ethynyl,226 ± 2,-34 ± 2